Computed activation energies (electronic energies, gas phase; relative to separate molecules; closed-shell steps only)

C1=CCC=C1.ClC/C=C/Br
  ClC[C@@H]1[C@@H](Br)[C@@H]2C=C[C@H]1C2   barrier 71 ± 3 kJ/mol
  ClC[C@@H]1[C@@H](Br)[C@H]2C=C[C@@H]1C2   barrier 78 ± 3 kJ/mol
  ClCCC(Br)C1C=CC=C1   barrier 138 ± 3 kJ/mol
  Cl/C=C/[C@@H](Br)[C@H]1C=CCC1   barrier 143 ± 3 kJ/mol
  Cl[C@@H](/C=C/Br)[C@H]1C=CCC1   barrier 190 ± 9 kJ/mol

C/N=C\COCCCCl
  C=CNC.O=CCCCl   barrier 234 ± 3 kJ/mol
  C=CCOC/C=N\C.Cl   barrier 254 ± 3 kJ/mol
  C=C=NC.OCCCCl   barrier 345 ± 3 kJ/mol
  CN[C@@H]1COC[C@H]1CCl   barrier 358 ± 3 kJ/mol
  C=[N+]=CC.[O-]CCCCl   barrier 416 ± 3 kJ/mol

C[C@@]1(Br)O[C@]1(F)CF
  CC(=O)C(F)(Br)CF   barrier 156 ± 2 kJ/mol
  CC(F)(Br)C(=O)CF   barrier 198 ± 2 kJ/mol
  C=C(Br)C(O)(F)CF   barrier 238 ± 2 kJ/mol
  Br.C=C1OC1(F)CF   barrier 242 ± 2 kJ/mol
  CC1(Br)O/C1=C\F.F   barrier 301 ± 2 kJ/mol

O=C=C(F)C#CC1=CCO1
  O=C1C(F)=C=C=C2OCC12   barrier 189 ± 3 kJ/mol
  O=C1OCC=C=C=C=C1F   barrier 225 ± 3 kJ/mol
  C#CC#CC(F)=C=O.C=O   barrier 261 ± 9 kJ/mol